Lowest calculated barriers found (electronic energies, gas phase; reactants and products apart; closed-shell steps only)

product, barrier, reaction energy (eV)

CCO/C=C/CCCS
CCOC1CCCCS1	2.02 ± 0.03	-0.83 ± 0.03
C=C.O=CCCCCS	2.21 ± 0.03	0.41 ± 0.03  (loss of ethylene)
CCOCC1CCCS1	2.46 ± 0.03	-0.72 ± 0.03
C/C=C/OCC.C=CS	3.51 ± 0.09	0.96 ± 0.03
C=S.CC/C=C/OCC	3.60 ± 0.03	1.14 ± 0.03
CCO[C@H]1CCC[C@@H]1S	4.23 ± 0.03	-0.69 ± 0.03

* * *

C=C(CF)C(C)(Br)PC
C=C(CF)C(C)=[PH](C)Br	1.51 ± 0.03	0.21 ± 0.03  ([1,2] shift of a group)
Br.C=C(CF)C(=C)PC	1.69 ± 0.03	0.79 ± 0.03  (loss of hydrogen bromide)
C=C(CF)C(C)(C)PBr	2.01 ± 0.03	-0.65 ± 0.03
C/C(Br)=C(\C)CF.C=P	2.07 ± 0.03	1.17 ± 0.03
CP1[C@](C)(Br)[C@@]1(C)CF	2.18 ± 0.03	-0.19 ± 0.03
C=C(Br)C(C)(CF)PC	3.45 ± 0.03	0.07 ± 0.03

* * *

COC1(F)CCC1
COC1=CCC1.F	2.33 ± 0.02	0.92 ± 0.02  (loss of hydrogen fluoride)
CO.FC1=CCC1	3.47 ± 0.02	1.32 ± 0.02  (loss of methanol)
CF.O=C1CCC1	3.52 ± 0.02	0.50 ± 0.02  (loss of fluoromethane)

* * *

NNC(N)(F)OC=O
N/N=C(\N)F.O=CO	0.54 ± 0.02	0.34 ± 0.02  (loss of formic acid)
F.N=C(NN)OC=O	1.40 ± 0.02	0.46 ± 0.02  (loss of hydrogen fluoride)
NC=O.NNC(=O)F	1.64 ± 0.02	-0.33 ± 0.02

* * *

S=C(S)C1=NOC1
O=NC1=C(S)SC1	1.36 ± 0.03	0.22 ± 0.02  ([1,5] shift of a group)
SC(=[SH+])C1=CO[N-]1	2.69 ± 0.03	1.90 ± 0.09  ([1,4] hydrogen shift)

* * *

CO/C(F)=C(Cl)/C=C\CO
CO/C(F)=C(\Cl)[C@H]1C[C@@H]1O	2.90 ± 0.03	0.24 ± 0.03

* * *

C[C@]12CC(=O)C[C@H](S1)C2=N
C[C@]12C=C(O)C[C@H](S1)C2=N	3.03 ± 0.03	0.50 ± 0.03  ([1,3] hydrogen shift)
CC1=C(N)C(=S)CC(=O)C1	3.51 ± 0.09	-0.37 ± 0.03
CC1(C#N)CC(=O)CCS1	3.75 ± 0.03	-0.54 ± 0.03
C[C@@H]1CC(=O)C[C@@H](C#N)S1	3.78 ± 0.03	-0.50 ± 0.03

* * *

CSC(C)(OC=O)C(C)=O
C=C(SC)C(C)=O.O=CO	1.83 ± 0.03	0.60 ± 0.03  (loss of formic acid)
C/C(O)=C(/C)OC=O.C=S	2.13 ± 0.03	1.64 ± 0.03
C=C1O[C@H](O)O[C@@]1(C)SC	2.56 ± 0.03	0.49 ± 0.03
CSC(C)(O)C(C)=O.[C-]#[O+]	2.77 ± 0.03	0.15 ± 0.03  (loss of carbon monoxide)
C=C(O)C(C)(OC=O)SC	3.17 ± 0.03	0.60 ± 0.03  ([1,3] hydrogen shift)

* * *

C=C(N)[SiH2]Br.C[SiH]1CNC1
C=C(N[SiH](C)CNC)[SiH2]Br	1.70 ± 0.03	-1.81 ± 0.03
C[SiH]1CN(CC(N)[SiH2]Br)C1	1.96 ± 0.03	-0.74 ± 0.03  (addition)

* * *

CC(C)C1(C)NS1
C/C(=[NH+]/[S-])C(C)C	1.14 ± 0.02	-0.15 ± 0.02  (ring opening)
C/C(=[NH+]\[S-])C(C)C	1.18 ± 0.02	-0.18 ± 0.02  (ring opening)
CC(=S=N)C(C)C	2.05 ± 0.02	0.54 ± 0.02  (ring opening)
C=C(NS)C(C)C	2.21 ± 0.02	0.05 ± 0.02

* * *

CCC1(N)C=CN1
CC/C(N)=C\C=N	0.64 ± 0.02	-0.95 ± 0.02  (ring opening)
C=CNC(=N)CC	2.24 ± 0.02	-1.02 ± 0.02
C=C.NC1=CCN1	2.69 ± 0.02	1.09 ± 0.02  (loss of ethylene)

* * *

C=C(CC)CCOCS
C=C(CC)CCO.C=S	1.76 ± 0.03	0.82 ± 0.03
CCC1CCOCSC1	2.60 ± 0.09	-0.66 ± 0.03
C[C@H]1C[C@H]1CCOCS	3.56 ± 0.09	0.30 ± 0.03